Lowest calculated barriers found (electronic energies, gas phase; products apart; closed-shell steps only; machine-learned potential)

C#CC(O)(CC)CN

| product | barrier (kJ/mol) | reaction energy (kJ/mol) | kind |
|---|---|---|---|
| C=C=C(O)CC.C=N | 214 ± 2 | +98 ± 2 |  |
| CCC(=C=CO)CN | 269 ± 2 | +10 ± 2 | [1,3] shift of a group |
| C#C/C(=C/C)CN.O | 315 ± 2 | +55 ± 2 | loss of water |
| C#C.CCC(=O)CN | 320 ± 3 | +58 ± 2 | loss of acetylene |
| C=C1OC1(CC)CN | 327 ± 2 | +16 ± 2 |  |
| CCC1(O)C=CNC1 | 351 ± 2 | -115 ± 2 |  |
| C=C1NCC1(O)CC | 405 ± 3 | -33 ± 2 |  |
| C#CC(O)CC.C=N | 437 ± 2 | +114 ± 2 |  |

CC1[SiH2]N1/C=N\O

| product | barrier (kJ/mol) | reaction energy (kJ/mol) | kind |
|---|---|---|---|
| CC1N=C[N-][OH+][SiH2]1 | 90 ± 2 | +41 ± 2 | [1,4] shift of a group |
| C=C[SiH2]/N=C\NO | 143 ± 2 | -56 ± 2 |  |
| C=C[SiH2]/N=C/NO | 174 ± 2 | -72 ± 2 |  |
| CC1[SiH2]N=CN1O | 180 ± 9 | -110 ± 2 | [1,3] shift of a group |
| CC1[SiH2]N1[C]NO | 289 ± 2 | +145 ± 2 | [1,2] hydrogen shift |
| C[C@H]1N2[C@H](NO)[Si@@H]12 | 291 ± 2 | +107 ± 2 |  |

C=C1COC(C)C(=C)C1

| product | barrier (kJ/mol) | reaction energy (kJ/mol) | kind |
|---|---|---|---|
| C=C(C)CC(=C)C(C)=O | 244 ± 2 | -37 ± 2 |  |
| C=C(C=O)C/C(C)=C/C | 248 ± 2 | -18 ± 2 |  |
| C=CC(=C)CC(=C)CO | 277 ± 2 | +41 ± 2 |  |

C[BH-](C)[NH+](CS)C(C)=O

| product | barrier (kJ/mol) | reaction energy (kJ/mol) | kind |
|---|---|---|---|
| CB(C)NCS.CC=O | 77 ± 3 | -56 ± 3 | loss of acetaldehyde |